Calculated reactions (electronic energies, gas phase; relative to separate molecules)

O/C=C\F.[SiH-]=[NH+]Cl

| product | barrier (kcal/mol) | kind |
|---|---|---|
| O/C=C(\F)[SiH2]NCl | 36.6 ± 0.5 | addition |
| OCCF.[Si-]#[N+]Cl | 53.4 ± 2.1 |  |


C/C=C(/NC)C(=O)O

| product | barrier (kcal/mol) | kind |
|---|---|---|
| C=CC(NC)=C(O)O | 46.4 ± 0.6 | [1,5] hydrogen shift |
| C/C=C1/N(C)C1(O)O | 64.3 ± 0.6 |  |
| C=CC(=C=O)NC.O | 72.5 ± 0.6 | loss of water |


ClC12CC=NC1=CNC2

| product | barrier (kcal/mol) | kind |
|---|---|---|
| C1=Nc2c[nH]cc2C1.Cl | 19.2 ± 0.7 | loss of hydrogen chloride |
| ClC12C=CN=C1CNC2 | 72.5 ± 0.7 | [1,5] hydrogen shift |
| ClC12C=[NH+][CH-]C1=NCC2 | 100.2 ± 2.1 | hydrogen shift |


COC(S)(Cl)OC

| product | barrier (kcal/mol) | kind |
|---|---|---|
| COC(=S)OC.Cl | 15.8 ± 0.5 | loss of hydrogen chloride |
| CCl.COC(=O)S | 54.5 ± 0.5 | loss of chloromethane |
| COC.O=C(S)Cl | 69.3 ± 0.5 |  |
| COC(=O)Cl.CS | 69.4 ± 0.5 | loss of methanethiol |


CC#CC1=C(N)OC1

| product | barrier (kcal/mol) | kind |
|---|---|---|
| C=C(C#CC)C(N)=O | 21.9 ± 0.6 | ring opening |
| CC=C=C1COC1=N | 44.3 ± 0.6 | [1,5] hydrogen shift |
| CC#CC(=C=N)CO | 74.9 ± 0.6 |  |


C=C=C(C)C(=O)C(O)CN

| product | barrier (kcal/mol) | kind |
|---|---|---|
| C=C/C(C)=C(/[O-])C(O)C=[NH2+] | 41.0 ± 0.7 | [1,5] hydrogen shift |
| C=C=C(C)C=O.NCC=O | 101.6 ± 0.7 |  |


CC[C@@H](O)[C@H](N=N)NC

| product | barrier (kcal/mol) | kind |
|---|---|---|
| CCC(O)/C(N=[N-])=[NH+]\C.[H][H] | 54.2 ± 0.6 | loss of hydrogen |
| CC/C=C\NC.N#N.O | 61.9 ± 1.1 |  |
| CC/C=C(/N=N)NC.O | 74.4 ± 0.7 | loss of water |
| CC.CNC(C=O)N=N | 91.3 ± 0.6 | loss of ethane |


BCN(C#COC)SC

| product | barrier (kcal/mol) | kind |
|---|---|---|
| CO[C]C1BCN1SC | 23.6 ± 0.6 |  |
| BCN=C=COC.C=S | 28.7 ± 0.7 |  |
| BCN=C=C(OC)SC | 47.1 ± 2.1 | [1,3] shift of a group |
| B=C.COC=C=NSC | 48.8 ± 0.7 |  |


CSN(O)C(C)Cl

| product | barrier (kcal/mol) | kind |
|---|---|---|
| CS/N=C(\C)Cl.O | 51.5 ± 0.5 | loss of water |
| CC(Cl)N=O.CS | 53.5 ± 0.5 | loss of methanethiol |


SC#CCOCl

| product | barrier (kcal/mol) | kind |
|---|---|---|
| S=C=CCOCl | 45.7 ± 0.4 |  |
| SC#COCCl | 54.6 ± 2.1 |  |
| C=C=C(S)OCl | 56.5 ± 0.4 | [1,3] shift of a group |


CC1CCCN(O)O1

| product | barrier (kcal/mol) | kind |
|---|---|---|
| CC(O)CCCN=O | 44.5 ± 0.6 |  |
| CC(O)CC/C=N\O | 52.5 ± 2.1 |  |
| CC1CCC=NO1.O | 56.3 ± 0.6 | loss of water |
| C=CCCCN(O)O | 67.9 ± 0.6 |  |
| CC1CCN(CO)O1 | 93.3 ± 0.6 |  |
| CCCC(C)ON=O | 97.5 ± 0.6 |  |


CC[C@@H](O)[C@@](N)(Cl)/N=C/Br

| product | barrier (kcal/mol) | kind |
|---|---|---|
| CCC(O)C(=N)/N=C/Br.Cl | 28.9 ± 0.7 | loss of hydrogen chloride |
| Br.CC[C@@H](O)[C@@]1(Cl)N=CN1 | 49.4 ± 0.7 | loss of hydrogen bromide |
| CCC=O.N/C(Cl)=N/CBr | 49.6 ± 0.7 |  |
| CCC=O.N/C(Cl)=N\CBr | 55.0 ± 0.7 |  |
| CC[C@H]1O[C@H](Br)N[C@]1(N)Cl | 58.1 ± 0.7 |  |
| C/C=C/C(N)(Cl)/N=C/Br.O | 75.8 ± 0.7 | loss of water |